Calculated barriers (gas phase, electronic energies; relative to separate molecules; closed-shell steps only)

reactant: C[C@@]1(F)C[C@@H]1CBr
product: C[C@@]1(F)CC[C@@H]1Br
barrier: 245 ± 2 kJ/mol

reactant: C[C@@]1(F)C[C@@H]1CBr
product: C=C1CC1CBr.F
barrier: 286 ± 2 kJ/mol

reactant: C[C@@]1(F)C[C@@H]1CBr
product: CC(C)(F)/C=C/Br
barrier: 303 ± 2 kJ/mol

reactant: C[C@@]1(F)C[C@@H]1CBr
product: CC1=CC1CBr.F
barrier: 313 ± 2 kJ/mol

reactant: C[C@@]1(F)C[C@@H]1CBr
product: C[C@@H]1C[C@@]1(F)CBr
barrier: 440 ± 2 kJ/mol

reactant: N=C1CC(=O)N1.O=C=C=C(F)Cl
product: O=C1CC(N/C([C]O)=C(\F)Cl)=N1
barrier: 163 ± 4 kJ/mol

reactant: N=C1CC(=O)N1.O=C=C=C(F)Cl
product: N=C1CC(=O)C(=C=O)C(F)(Cl)N1
barrier: 172 ± 4 kJ/mol

reactant: CC(=C=CF)C(C)S
product: C[C@@H]1S[C@]1(C)/C=C\F
barrier: 134 ± 2 kJ/mol

reactant: CC(=C=CF)C(C)S
product: C[C@@H]1S[C@@]1(C)/C=C\F
barrier: 139 ± 2 kJ/mol

reactant: CC(=C=CF)C(C)S
product: CC#CCF.CC=S
barrier: 181 ± 2 kJ/mol

reactant: CC(=C=CF)C(C)S
product: C/C=C(C)\C(S)=C/F
barrier: 219 ± 3 kJ/mol

reactant: CC(=C=CF)C(C)S
product: C#CC(=C)C(C)S.F
barrier: 283 ± 3 kJ/mol

reactant: CC(=C=CF)C(C)S
product: CC1=C[C@@H](F)S[C@H]1C
barrier: 291 ± 2 kJ/mol

reactant: O=C1CCC(=S)OC1
product: O=C1CC=C(S)OC1
barrier: 240 ± 2 kJ/mol

reactant: O=C1CCC(=S)OC1
product: C=C1CCC(=O)SO1
barrier: 254 ± 9 kJ/mol

reactant: O=C1CCC(=S)OC1
product: C=C1COC(=C)SO1
barrier: 295 ± 2 kJ/mol

reactant: O=C1CCC(=S)OC1
product: OC1=COC(=S)CC1
barrier: 296 ± 2 kJ/mol

reactant: O=C1CCC(=S)OC1
product: OC1=CCC(=S)OC1
barrier: 299 ± 2 kJ/mol

reactant: O=C1CCC(=S)OC1
product: O=C1C=[O+]C([S-])CC1
barrier: 300 ± 2 kJ/mol

reactant: O=C1CCC(=S)OC1
product: O=C1CO[C@@]2(S)C[C@@H]12
barrier: 319 ± 2 kJ/mol